Easiest reactions found, calculated (gas phase, no zero-point energy; products apart; closed-shell steps only; machine-learned potential)

C=C(C)O/C(CN)=N/N
- C=C(C)OC(=C)N=N.N: Ea = 50.0 ± 0.6 kcal/mol   reaction energy 24.0 ± 0.6 kcal/mol
- C#CC.NCC(=O)NN: Ea = 54.2 ± 0.6 kcal/mol   reaction energy 13.9 ± 0.6 kcal/mol
- CC1(C)NC/C(=N\N)O1: Ea = 57.2 ± 0.7 kcal/mol   reaction energy -18.6 ± 0.6 kcal/mol
- CC(=O)C/C(CN)=N/N: Ea = 70.5 ± 0.7 kcal/mol   reaction energy -18.0 ± 0.6 kcal/mol

---

COC1=NOC12CC2
- COC(N=O)=C1CC1: Ea = 45.4 ± 0.6 kcal/mol   reaction energy 14.7 ± 0.6 kcal/mol
- CN1OC2(CC2)C1=O: Ea = 64.4 ± 0.7 kcal/mol   reaction energy -17.9 ± 0.6 kcal/mol
- C=C1CC(OC)=NO1: Ea = 70.5 ± 2.1 kcal/mol   reaction energy -34.8 ± 0.6 kcal/mol
- CO/C(=N/O)C1=CC1: Ea = 79.7 ± 0.6 kcal/mol   reaction energy 10.9 ± 0.6 kcal/mol

---

O=N[C@H]1[SiH2]C(=S)[C@@H]1O
- OC1C=NO[SiH2]C1=S: Ea = 25.5 ± 0.6 kcal/mol   reaction energy -50.3 ± 0.6 kcal/mol
- O=N[C@H]1[SiH2][C@H](S)C1=O: Ea = 30.1 ± 0.6 kcal/mol   reaction energy -9.5 ± 0.6 kcal/mol
- O/C=C1\[SiH2]C=NOS1: Ea = 30.8 ± 0.6 kcal/mol   reaction energy -16.2 ± 0.6 kcal/mol
- O=CC(=S)[SiH2]/C=N/O: Ea = 33.2 ± 0.6 kcal/mol   reaction energy -22.2 ± 0.6 kcal/mol
- O=[NH+][C@H]1[SiH]=C([S-])[C@@H]1O: Ea = 48.5 ± 0.6 kcal/mol   reaction energy 22.3 ± 0.6 kcal/mol

---

CC/C(=N\S)N(C)C(C)Cl
- C=CN(C)/C(CC)=N/S.Cl: Ea = 28.5 ± 0.7 kcal/mol   reaction energy 20.1 ± 0.7 kcal/mol
- CC/C(N[S-])=[N+](/C)C(C)Cl: Ea = 46.4 ± 0.7 kcal/mol   reaction energy 6.0 ± 0.7 kcal/mol
- C=CCl.CC/C(=N/C)NS: Ea = 66.5 ± 0.7 kcal/mol   reaction energy 32.2 ± 0.7 kcal/mol

---

O=C=C1N=CC(O)OOC1=O
- O=C1OC(=O)C1=N[C@H]1O[C@@H]1O: Ea = 30.6 ± 2.2 kcal/mol   reaction energy -42.5 ± 0.8 kcal/mol
- O=C(O)CN=C1C(=O)OC1=O: Ea = 36.0 ± 2.2 kcal/mol   reaction energy -81.1 ± 0.8 kcal/mol
- O=C=C(/N=C\C=O)C(=O)OO: Ea = 55.5 ± 0.8 kcal/mol   reaction energy 8.3 ± 0.8 kcal/mol

---

O=C[C@]1(F)O[C@@H](O)S1
- O=CC(F)=S.O=CO: Ea = 24.6 ± 0.6 kcal/mol   reaction energy -2.4 ± 0.6 kcal/mol
- O=CC(=O)F.OC=S: Ea = 26.9 ± 0.6 kcal/mol   reaction energy -2.9 ± 0.6 kcal/mol
- F.O=COC(=S)C=O: Ea = 33.3 ± 0.6 kcal/mol   reaction energy -1.6 ± 0.6 kcal/mol

---

CCCC1(O)C=NC1
- C=N/C=C(/O)CCC: Ea = 30.2 ± 0.6 kcal/mol   reaction energy -10.3 ± 0.6 kcal/mol
- C=N/C=C(\O)CCC: Ea = 41.8 ± 0.6 kcal/mol   reaction energy -15.2 ± 0.6 kcal/mol
- C#N.C=C(O)CCC: Ea = 54.5 ± 2.1 kcal/mol   reaction energy -5.6 ± 0.6 kcal/mol
- [C-]#[N+]CC(O)CCC: Ea = 70.6 ± 0.6 kcal/mol   reaction energy -9.2 ± 0.6 kcal/mol

---

COC(C)(N[SiH3])C(=N)ON
- C/C(N[SiH3])=C(/N)ON.C=O: Ea = 54.2 ± 0.7 kcal/mol   reaction energy 24.4 ± 0.7 kcal/mol
- COC(C)(N[SiH3])C(=O)NN: Ea = 60.4 ± 2.2 kcal/mol   reaction energy -28.9 ± 0.7 kcal/mol
- COC(C)(C=N)N[SiH2]ON: Ea = 62.4 ± 0.7 kcal/mol   reaction energy -26.3 ± 0.7 kcal/mol